Reactions found by calculation (gas phase, electronic energies; products apart; machine-learned potential)

reactant: C[CH:3]([O:2]C(Cl)=[CH2:1])[CH:4](C)C
product: C[CH:3]=[C:4](C)C.ClC([CH3:1])=[O:2]
bonds: broken O2-C3, C4-H5; formed C1-H5
reaction energy: -22 ± 3 kJ/mol
barrier: 160 ± 3 kJ/mol

reactant: CC(C)[CH:3]([O:2]C(Cl)=[CH2:1])[CH3:4]
product: CC(C)[CH:3]=[CH2:4].ClC([CH3:1])=[O:2]
bonds: broken O2-C3, C4-H5; formed C1-H5
reaction energy: -9 ± 3 kJ/mol
barrier: 162 ± 3 kJ/mol

reactant: CC(C)C(C)O[C:2](=[CH2:1])[Cl:3]
product: CC(C)C(C)O[C:2]#[CH:1].[ClH:3]
bonds: broken C1-H4, C2-Cl3; formed Cl3-H4
reaction energy: 164 ± 3 kJ/mol
barrier: 253 ± 3 kJ/mol

reactant: C=C(Cl)[O:1][CH:2](C(C)C)[CH3:3]
product: C=C(Cl)[OH:1].CC(C)[CH:2]=[CH2:3]
bonds: broken O1-C2, C3-H4; formed O1-H4
reaction energy: 77 ± 3 kJ/mol
barrier: 260 ± 3 kJ/mol

reactant: C[CH:3]([O:2]C(Cl)=[CH2:1])[CH:4](C)[CH3:5]
product: C/[CH:3]=[CH:4]/C.ClC([CH2:1][CH3:5])=[O:2]
bonds: broken O2-C3, C4-C5; formed C1-C5
reaction energy: -17 ± 3 kJ/mol
barrier: 409 ± 9 kJ/mol